Substituent effects on [R]C#N with isoprene ([4+2] cycloaddition), computed (gas phase, electronic energies; relative to separate molecules; lowest routes found; ±3 kJ/mol)

R = vinyl: C=CC#N.C=CC(=C)C → C=CC1=NCC(C)=CC1

| R | barrier (kJ/mol) | reaction energy (kJ/mol) |
|---|---|---|
| acetyl | 100 | -135 |
| bromo | 109 | -151 |
| chloromethyl | 117 | -120 |
| hydroxy | 118 | -189 |
| H | 123 | -101 |
| acetamido | 126 | -120 |
| ethyl | 133 | -91 |
| vinyl | 134 | -105 |
| trimethylsilyl | 138 | -39 |
| methoxy | 140 | -183 |